Calculated relative energies of isomers, kcal/mol (electronic energies, gas phase; best shapes found; ±0.3 kcal/mol)

CC1=C(C)C(=O)OC1 < CC(=C=O)C(C)C=O < CC(=C=O)/C(C)=C\O < C=C(CO)C(C)=C=O
0.0, 32.0, 36.6, 39.0